Isomers by computed energy, kJ/mol (gas phase, no zero-point energy; best shapes found; machine-learned potential, ±1.8 kJ/mol)

C=C(CO)CC(C=O)C=O  0
C=C(CO)CO/C=C/C=O  46
C=C([CH-][OH+]/C=C/C=O)CO  413